Calculated reactions, lowest barriers found (electronic energies, gas phase; products apart; from a machine-learned potential, ±3 kJ/mol)

C=CC(C)(CO)NCC

| product | barrier (kJ/mol) | reaction energy (kJ/mol) | kind |
|---|---|---|---|
| C/C=C(\C)NCC.C=O | 186 | +64 | loss of formaldehyde |
| C/C=C(\C)CO.CC=N | 242 | +50 |  |
| CCN[C@@]1(C)CO[C@@H]1C | 294 | +26 |  |
| C=CC(C)NCC.C=O | 391 | +90 | loss of formaldehyde |
| C=C.CC/N=C(\C)CO | 413 | +66 | loss of ethylene |
| C[C@@H]1CC[C@@](C)(CO)N1 | 428 | -77 |  |

* * *

CCOc1cc[nH]c1S

| product | barrier (kJ/mol) | reaction energy (kJ/mol) | kind |
|---|---|---|---|
| CCOC1=CC=[NH+]C1[S-] | 174 | +93 | [1,2] hydrogen shift |
| CCOC1=CCN=C1S | 204 | +24 | [1,5] hydrogen shift |
| C=C.O=C1C=CNC1S | 217 | +87 | loss of ethylene |
| CCOC1=CCNC1=S | 295 | -12 | [1,5] hydrogen shift |
| CCOC1C=CNC1=S | 324 | +26 |  |
| SC12CCOC1=CCN2 | 380 | +40 |  |